Calculated reactions (gas phase, no zero-point energy; machine-learned potential)

# NC1CCC=CN1C=O
  N=CCC/C=C\N=C\O   Ea = 158 ± 3 kJ/mol
  N=CCCC/C=N/C=O   Ea = 227 ± 3 kJ/mol
  N[C@@H]1CC[C@@H](C=O)C=N1   Ea = 311 ± 3 kJ/mol  ([1,3] shift of a group)
  N.O=CN1C=CCC=C1   Ea = 330 ± 3 kJ/mol  (loss of ammonia)
  N/C=C/CC/C=N/C=O   Ea = 338 ± 3 kJ/mol
  C=O.NC1CC=CC=N1   Ea = 355 ± 3 kJ/mol  (loss of formaldehyde)
  CC/C=C\N(C=N)C=O   Ea = 432 ± 3 kJ/mol

# N[C@@H]1NC=CC[C@@H]1S
  N.SC1C=NC=CC1   Ea = 223 ± 2 kJ/mol  (loss of ammonia)
  N=CCCC(S)C=N   Ea = 225 ± 2 kJ/mol
  N=CC(S)C/C=C\N   Ea = 250 ± 2 kJ/mol
  NCN/C=C\CC=S   Ea = 318 ± 3 kJ/mol
  NC1C=CC=CN1.S   Ea = 321 ± 9 kJ/mol  (loss of hydrogen sulfide)
  C/C=C\NC(N)C=S   Ea = 330 ± 2 kJ/mol

# C=C(C)C(NC)OCC
  C=N.CCOC=C(C)C   Ea = 216 ± 3 kJ/mol
  CNC1OCCC1(C)C   Ea = 312 ± 9 kJ/mol